Reactions found by calculation (gas phase, no zero-point energy; reactants and products apart; ±0.9 kcal/mol)

reactant: OC1=C(O)[CH2:4][CH2:3][NH:2][O:1]1
product: OC(C(O)=[CH2:4])=[O:1].[NH:2]=[CH2:3]
bonds: broken O1–N2, C3–C4
barrier: 17 kcal/mol
reaction energy: -32 kcal/mol


reactant: c1c[c:2](C2CC2)nc[cH:1]1.c1n[cH:4][cH:3][nH]1
product: C1=C[C@:2]2(C3CC3)N=C[C@H:1]1[C@@H:3]1NC=N[C@H:4]21
bonds: formed C1–C3, C2–C4
barrier: 42 kcal/mol
reaction energy: 15 kcal/mol

reactant: c1c(C2CC2)nc[cH:2][cH:1]1.c1n[cH:4][nH][cH:3]1
product: C1=NC(C2CC2)=C[C@@H:1]2[C@H:2]1[C@H:4]1N=C[C@@H:3]2N1
bonds: formed C1–C3, C2–C4
barrier: 45 kcal/mol
reaction energy: 30 kcal/mol


reactant: C[C:3](O)=[O:4].c1ccc(C([NH2:1])=[O:2])nc1
product: C[C:3](O)([O:2]C(c1ccccn1)=[NH:1])[OH:4]
bonds: broken N1–H5; formed O2–C3, H5–O4
barrier: 23 kcal/mol
reaction energy: 12 kcal/mol

reactant: C[C:2](=O)[OH:3].O=C(c1ccccn1)[NH2:1]
product: C[C:2](=O)[NH:1]C(=O)c1ccccn1.[OH2:3]
bonds: broken N1–H4, C2–O3; formed N1–C2, H4–O3
barrier: 41 kcal/mol
reaction energy: 8 kcal/mol